Computed reactions, easiest found (electronic energies, gas phase; machine-learned potential)

Start: C=CC(S)C1=CN=CC1

| product | barrier (kcal/mol) | reaction energy (kcal/mol) | kind |
|---|---|---|---|
| C=CC(S)C1=CCN=C1 | 27.6 ± 0.6 | -1.6 ± 0.6 | [1,5] hydrogen shift |
| C=C[C@H](S)[C@H]1C=CN=C1 | 31.0 ± 0.6 | +3.4 ± 0.6 | [1,5] hydrogen shift |
| C=C[C@H]1S[C@]12C=NCC2 | 49.0 ± 0.6 | -3.3 ± 0.6 |  |
| C=C/C=C1\C=NC(S)C1 | 55.6 ± 2.1 | -4.4 ± 0.6 | [1,5] shift of a group |
| C/C=C(\S)C1=CN=CC1 | 57.8 ± 0.6 | -7.8 ± 0.6 |  |
| S[C@H]1CC[C@@H]2N=CC=C12 | 66.3 ± 2.1 | -13.5 ± 0.6 |  |
| C=C/C(S)=C1/C=NCC1 | 76.1 ± 0.6 | -5.6 ± 0.6 | [1,5] hydrogen shift |
| C=C1[C@H](S)[C@@]12C=NCC2 | 83.5 ± 0.7 | +18.8 ± 0.6 |  |